Computed reactions, easiest found (gas phase, electronic energies; products apart; closed-shell steps only; machine-learned potential)

Reactant: C=C(Cl)SC(=O)CC
Product: CC(=S)Cl.CC=C=O
Barrier: 57 ± 1 kcal/mol
Reaction energy: 25 ± 1 kcal/mol

Reactant: C=C(Cl)SC(=O)CC
Product: C#CCl.CCC(O)=S
Barrier: 66 ± 1 kcal/mol
Reaction energy: 45 ± 1 kcal/mol

Reactant: C=C(Cl)SC(=O)CC
Product: C=C(Cl)S/C(O)=C/C
Barrier: 74 ± 1 kcal/mol
Reaction energy: 15 ± 1 kcal/mol

Reactant: C=C=C(C)C(C)(O)F
Product: C=C=C(C)C(C)=O.F
Barrier: 38 ± 1 kcal/mol
Reaction energy: 5 ± 1 kcal/mol

Reactant: C=C=C(C)C(C)(O)F
Product: CC#CC.CC(=O)F
Barrier: 40 ± 1 kcal/mol
Reaction energy: 3 ± 1 kcal/mol

Reactant: C=C=C(C)C(C)(O)F
Product: C=C=C(C)C(=C)O.F
Barrier: 52 ± 1 kcal/mol
Reaction energy: 17 ± 1 kcal/mol

Reactant: C=C=C(C)C(C)(O)F
Product: C#C/C(C)=C(\C)O.F
Barrier: 58 ± 1 kcal/mol
Reaction energy: 17 ± 1 kcal/mol

Reactant: C=C=C(C)C(C)(O)F
Product: C=C(O)F.CC#CC
Barrier: 68 ± 1 kcal/mol
Reaction energy: 28 ± 1 kcal/mol

Reactant: C=C=C(C)C(C)(O)F
Product: C=C=C(C)C(=C)F.O
Barrier: 75 ± 1 kcal/mol
Reaction energy: 22 ± 1 kcal/mol

Reactant: C=C=C(C)C(C)(O)F
Product: C.C=C=C(C)C(=O)F
Barrier: 89 ± 1 kcal/mol
Reaction energy: 2 ± 1 kcal/mol

Reactant: C/C=N\C(C)(CC)C(C)(C)Cl
Product: C=C(C)C(C)(CC)/N=C\C.Cl
Barrier: 50 ± 1 kcal/mol
Reaction energy: 17 ± 1 kcal/mol

Reactant: C/C=N\C(C)(CC)C(C)(C)Cl
Product: C=C.CC/N=C(\C)C(C)(C)Cl
Barrier: 57 ± 1 kcal/mol
Reaction energy: 18 ± 1 kcal/mol

Reactant: C/C=N\C(C)(CC)C(C)(C)Cl
Product: C[C]NC(C)(CC)C(C)(C)Cl
Barrier: 81 ± 1 kcal/mol
Reaction energy: 28 ± 1 kcal/mol

Reactant: C/C=N\C(C)(CC)C(C)(C)Cl
Product: C[C@@H]1CC[C@@](C)(C(C)(C)Cl)N1
Barrier: 90 ± 1 kcal/mol
Reaction energy: -20 ± 1 kcal/mol

Reactant: C/C=N\C(C)(CC)C(C)(C)Cl
Product: C=C(CC)/N=C\C.CC(C)Cl
Barrier: 101 ± 1 kcal/mol
Reaction energy: 15 ± 1 kcal/mol

Reactant: C=C/C(=C(\O)SC=O)C(C)C
Product: C=CC(=C=O)C(C)C.OC=S
Barrier: 23 ± 1 kcal/mol
Reaction energy: 16 ± 1 kcal/mol

Reactant: C=C/C(=C(\O)SC=O)C(C)C
Product: CC(C)C1=CCC1(O)SC=O
Barrier: 48 ± 1 kcal/mol
Reaction energy: 4 ± 1 kcal/mol

Reactant: C=C/C(=C(\O)SC=O)C(C)C
Product: C=CC(C(O)=S)=C(C)C.C=O
Barrier: 49 ± 1 kcal/mol
Reaction energy: 20 ± 1 kcal/mol

Reactant: C=C/C(=C(\O)SC=O)C(C)C
Product: C/C=C(/C(=O)SC=O)C(C)C
Barrier: 54 ± 1 kcal/mol
Reaction energy: -15 ± 1 kcal/mol

Reactant: PCOC#CC(=S)CS
Product: C=P.O=C=CC(=S)CS
Barrier: 21 ± 1 kcal/mol
Reaction energy: -21 ± 1 kcal/mol

Reactant: PCOC#CC(=S)CS
Product: PCOC#CC1(S)CS1
Barrier: 37 ± 1 kcal/mol
Reaction energy: 8 ± 1 kcal/mol

Reactant: PCOC#CC(=S)CS
Product: PCOC1SCC2=C1S2
Barrier: 48 ± 2 kcal/mol
Reaction energy: 16 ± 1 kcal/mol

Reactant: PCOC#CC(=S)CS
Product: PCOC1=C=C(S)CS1
Barrier: 53 ± 1 kcal/mol
Reaction energy: -3 ± 1 kcal/mol

Reactant: CC1=CC(F)ON1
Product: CC1(F)C=CON1
Barrier: 41 ± 1 kcal/mol
Reaction energy: 2 ± 1 kcal/mol

Reactant: CC1=CC(F)ON1
Product: Cc1ccon1.F
Barrier: 41 ± 1 kcal/mol
Reaction energy: -13 ± 1 kcal/mol

Reactant: CC1=CC(F)ON1
Product: CC(=N)[C@@H]1O[C@@H]1F
Barrier: 44 ± 2 kcal/mol
Reaction energy: -11 ± 1 kcal/mol

Reactant: CC1=CC(F)ON1
Product: CC(=N)CC(=O)F
Barrier: 44 ± 2 kcal/mol
Reaction energy: -47 ± 1 kcal/mol

Reactant: CC1=CC(F)ON1
Product: CC(/C=C/F)=[NH+]/[O-]
Barrier: 68 ± 2 kcal/mol
Reaction energy: 13 ± 1 kcal/mol

Reactant: O=CO[C@@H]1CC[C@H](Br)O1
Product: Br.O=COC1CC=CO1
Barrier: 43 ± 1 kcal/mol
Reaction energy: 22 ± 1 kcal/mol

Reactant: O=CO[C@@H]1CC[C@H](Br)O1
Product: BrC1CC=CO1.O=CO
Barrier: 47 ± 1 kcal/mol
Reaction energy: 19 ± 1 kcal/mol

Reactant: O=CO[C@@H]1CC[C@H](Br)O1
Product: O=CO[C@@H]1C[C@H](Br)CO1
Barrier: 68 ± 1 kcal/mol
Reaction energy: 4 ± 1 kcal/mol

Reactant: O=CO[C@@H]1CC[C@H](Br)O1
Product: O=CCCC(Br)OC=O
Barrier: 82 ± 1 kcal/mol
Reaction energy: 7 ± 1 kcal/mol

Reactant: O=CO[C@@H]1CC[C@H](Br)O1
Product: O=COC(O)C/C=C/Br
Barrier: 89 ± 1 kcal/mol
Reaction energy: 14 ± 1 kcal/mol

Reactant: C=C(S)C(S)OC
Product: C=C(S)C=S.CO
Barrier: 36 ± 1 kcal/mol
Reaction energy: 10 ± 1 kcal/mol

Reactant: C=C(S)C(S)OC
Product: COC([S-])C(C)=[SH+]
Barrier: 44 ± 1 kcal/mol
Reaction energy: 38 ± 1 kcal/mol

Reactant: C=C(S)C(S)OC
Product: C/C(S)=C/S.C=O
Barrier: 49 ± 1 kcal/mol
Reaction energy: 7 ± 1 kcal/mol

Reactant: C=C(S)C(S)OC
Product: COC(S)C(C)=S
Barrier: 57 ± 1 kcal/mol
Reaction energy: -4 ± 1 kcal/mol

Reactant: C=C(S)C(S)OC
Product: C=CS.COC=S
Barrier: 74 ± 1 kcal/mol
Reaction energy: 11 ± 1 kcal/mol